Calculated relative energies of isomers, kcal/mol (gas phase, electronic energies; best shapes found; ±0.7 kcal/mol)

| isomer | energy |
|---|---|
| C=C(C)NC(=C)ONC(C)O | 0.0 |
| C=C(C)/[NH+]=C(\C)O[N-]C(C)O | 16.5 |
| C[C-]1CCC(ONC(C)O)=[NH+]1 | 21.3 |

| isomer | energy |
|---|---|
| C=C=CC(C)(N)/C(P)=N/N | 0.0 |
| C#CCN(N)/C(P)=C(/C)N | 11.8 |
| C#CCN(N)C(=P)C(C)N | 13.4 |
| CC1([NH3+])C=C=CN(N)[C-]1P | 54.9 |

| isomer | energy |
|---|---|
| COC(=O)/C([O-])=C\[NH3+] | 0.0 |
| CO/C(O)=C(\[O-])C=[NH2+] | 3.5 |
| CO/C(O)=C(/[O-])C=[NH2+] | 10.4 |
| CO[C@@]1(O)C(=O)[C@@H]1N | 22.0 |

| isomer | energy |
|---|---|
| OCOC/N=C1/CO1 | 0.0 |
| C1=N\OCOCOC/1 | 8.6 |
| C1OCN(C2CO2)O1 | 26.8 |